Calculated reactions, lowest barriers found (gas phase, no zero-point energy; products apart; from a machine-learned potential, ±0.8 kcal/mol)

OCCc1c[nH]c2ccccc12
→ C=C1CNc2ccccc21.C=O: Ea = 52 kcal/mol; ΔE 37 kcal/mol  (loss of formaldehyde)
→ OCCC1=C2C=CC=CC2N=C1: Ea = 60 kcal/mol; ΔE 41 kcal/mol  (hydrogen shift)
→ OCCC1=[C-][NH2+]c2ccccc21: Ea = 90 kcal/mol; ΔE 71 kcal/mol  ([1,2] hydrogen shift)
→ C=O.Cc1c[nH]c2ccccc12: Ea = 94 kcal/mol; ΔE 20 kcal/mol  (loss of formaldehyde)
→ C1=C[C@@H]2OCCC3=CNC(=C1)[C@H]32: Ea = 95 kcal/mol; ΔE 42 kcal/mol